Computed reactant, transition state and product (gas phase, electronic energies; from a machine-learned potential, ±0.03 eV)

CC(SN)=C1CC1 → CC([NH2+][S-])=C1CC1 ([1,2] shift of a group)

Reactant (Å):
C 0.6 -0.7 1.5
C 0.4 -0.1 0.1
S 1.4 -0.7 -1.2
N 1.4 -2.4 -0.9
C -0.5 0.8 -0.1
C -1.5 1.8 0.4
C -1.1 1.7 -1.1
H 1.6 -0.5 1.8
H -0.1 -0.3 2.2
H 0.5 -1.8 1.5
H 1.0 -2.9 -1.7
H 2.4 -2.7 -0.8
H -1.1 2.6 0.9
H -2.5 1.4 0.7
H -0.5 2.5 -1.5
H -1.9 1.3 -1.8

Transition state (Å), 2.81 eV above it:
C 0.9 -0.5 1.5
C 0.5 -0.2 0.1
S 2.1 0.1 -1.1
N 1.3 -1.5 -0.9
C -0.7 0.2 -0.3
C -1.7 1.2 0.2
C -1.3 1.1 -1.2
H 2.0 -0.5 1.6
H 0.6 0.3 2.2
H 0.5 -1.4 1.9
H 0.7 -1.8 -1.6
H 1.9 -2.2 -0.5
H -1.3 2.0 0.8
H -2.7 0.8 0.5
H -0.7 1.9 -1.7
H -2.1 0.7 -1.9

Product (Å), at 0.78 eV:
C 1.0 -0.6 1.6
C 0.5 -0.4 0.2
S 2.9 -0.1 -1.2
N 1.3 -0.9 -0.9
C -0.6 0.3 -0.1
C -1.8 1.1 0.3
C -1.5 0.8 -1.2
H 2.0 -0.1 1.6
H 0.4 -0.1 2.3
H 1.1 -1.6 1.8
H 0.7 -0.8 -1.8
H 1.5 -1.9 -0.7
H -1.5 2.1 0.7
H -2.6 0.6 0.8
H -1.1 1.6 -1.8
H -2.2 0.1 -1.7

Changing bonds at start, saddle and product (Å; atoms numbered as listed): C2–S3 1.77, 1.98, 2.77; C2–N4 2.68, 1.77, 1.46


C[C@H](O)[C@@]1(Br)CC[C@@H](O)S1 → C[C@H](O)[C@@](S)(Br)CCC=O

Reactant (Å):
C -0.4 2.3 -1.1
C -0.9 1.4 -0.0
O -0.1 1.6 1.2
C -0.8 -0.1 -0.4
Br -2.0 -0.5 -1.8
C 0.7 -0.5 -0.7
C 0.9 -1.9 -0.2
C 0.4 -1.9 1.3
O 1.2 -1.2 2.2
S -1.3 -1.1 1.1
H -0.5 3.3 -0.8
H 0.7 2.1 -1.3
H -0.9 2.2 -2.0
H -2.0 1.6 0.2
H -0.6 1.2 1.9
H 0.8 -0.5 -1.8
H 1.3 0.2 -0.3
H 2.0 -2.2 -0.2
H 0.4 -2.7 -0.7
H 0.2 -2.9 1.7
H 1.3 -0.3 1.9

Transition state (Å), 2.14 eV above it:
C -0.3 2.3 -1.2
C -0.8 1.5 -0.0
O -0.1 2.0 1.1
C -0.7 0.0 -0.1
Br -1.9 -0.6 -1.6
C 0.7 -0.4 -0.5
C 0.9 -1.9 -0.3
C 0.7 -2.3 1.2
O 1.2 -1.6 2.1
S -1.2 -0.8 1.4
H -0.5 3.4 -1.1
H 0.7 2.2 -1.3
H -0.8 2.0 -2.1
H -1.9 1.7 0.1
H -0.5 1.6 1.9
H 0.9 -0.2 -1.5
H 1.4 0.1 0.1
H 1.9 -2.2 -0.5
H 0.2 -2.5 -0.9
H 0.3 -3.3 1.4
H 0.3 -0.8 2.1

Product (Å), at 0.55 eV:
C -0.2 2.3 -1.2
C -0.8 1.6 -0.1
O -0.2 2.1 1.1
C -0.8 0.1 -0.1
Br -2.0 -0.5 -1.5
C 0.6 -0.5 -0.4
C 0.8 -2.0 -0.3
C 1.2 -2.5 1.0
O 1.5 -1.8 2.0
S -1.5 -0.6 1.4
H -0.4 3.3 -1.2
H 0.9 2.1 -1.2
H -0.6 1.9 -2.2
H -1.9 1.9 -0.0
H -0.7 1.8 1.9
H 0.9 -0.1 -1.3
H 1.3 -0.0 0.4
H 1.5 -2.3 -1.0
H -0.2 -2.5 -0.5
H 1.3 -3.6 1.1
H -0.4 -0.6 2.2

Changing bonds at start, saddle and product (Å; atoms numbered as listed): C8–S10 1.83, 2.39, 3.39; O9–H21 0.96, 1.25, 2.33; S10–H21 2.79, 1.65, 1.34